Calculated relative energies of isomers, kcal/mol (gas phase, electronic energies; best shapes found)

| isomer | energy |
|---|---|
| COC(=O)CC(Cl)S(C)(=O)=O | 0.0 |
| CO/C(O)=C\C(Cl)S(C)(=O)=O | 25.8 ± 0.8 |
| COC(=O)CC(Cl)=S(C)(=O)O | 41.2 ± 0.8 |
| C=S(=O)(O)C(Cl)CC(=O)OC | 44.8 ± 0.8 |
| C=S1(=O)OC(O)(OC)CC1Cl | 55.5 ± 0.8 |
| COC1(O)CC(Cl)=S(C)(=O)O1 | 60.6 ± 0.8 |

| isomer | energy |
|---|---|
| C/C=C(\O)C=O | 0.0 |
| C=C/C(O)=C/O | 13.8 ± 0.2 |
| OC1=CCC1O | 25.0 ± 0.2 |

| isomer | energy |
|---|---|
| Oc1nsc2c1CCC2 | 0.0 |
| O=c1[nH]sc2c1CCC2 | 2.9 ± 0.6 |
| [O-]C1=N[S+]=C2CCCC12 | 32.3 ± 0.6 |

| isomer | energy |
|---|---|
| N#CCCC(Cl)c1ccncc1 | 0.0 |
| N#C[C@@H]1C[C@H](Cl)C2=CCN=C[C@H]21 | 19.6 ± 0.8 |
| N#C[C@@H]1C[C@H](Cl)C2=CCN=C[C@@H]21 | 20.5 ± 0.8 |
| N#CCCC(Cl)c1c[c-][nH+]cc1 | 43.4 ± 0.8 |
| Cl[C@@H]1CC=C=N[C@@]12C=CN=CC2 | 74.6 ± 0.9 |